[1,3] shift of a group, calculated (electronic energies, gas phase; closed-shell steps only; machine-learned potential)

(barrier, reaction energy; kcal/mol)
CS/C(C#N)=C(\C)OCl | CSC(Cl)(C#N)C(C)=O | 10.5 ± 2.1 | -44.4 ± 0.6
C=C(OC)C1(C)CC1=O | COC1=C(C)CC(=O)C1 | 39.0 ± 0.4 | -39.3 ± 0.4
CC(=O)/N=C(\N)SCO | CC(=O)N(CO)C(N)=S | 51.1 ± 0.6 | -8.0 ± 0.6
CO/C(N)=N/C(C)=O | CC(=O)N(C)C(N)=O | 52.7 ± 0.6 | -17.5 ± 0.6
CC(=S)C1CP1 | CC1=CPCS1 | 53.3 ± 2.0 | -15.5 ± 0.4
C=C=C(OC)C(C)(N)N | C=C(C)C(=O)C(C)(N)N | 69.0 ± 0.6 | -35.6 ± 0.6
BN(CN)C(C)CC | [BH2-]=NC[NH2+]C(C)CC | 86.9 ± 0.6 | 43.6 ± 0.6